Loss of hydrogen, calculated barrier (gas phase, electronic energies; relative to the pair in contact; closed-shell steps only; machine-learned potential)

(barrier; kJ/mol)
COCC(C)Br.[BH4-] | BOCC(C)Br.[CH3-].[H][H] | 426 ± 9
COCCCBr.[BH4-] | BOCCCBr.[CH3-].[H][H] | 418 ± 9
CC(=O)OCCBr.[BH4-] | BOCCBr.C[C-]=O.[H][H] | 410 ± 9
N#C[CH-]Cl.O | N#CC=O.[Cl-].[H][H] | 357 ± 2